Calculated reactions, lowest barriers found (gas phase, no zero-point energy; reactants and products apart; closed-shell steps only; machine-learned potential)

From FP1C2CN21.[SiH3]C/N=C\Br
  F/P=N\CC[SiH2]C/N=C\Br   barrier 35.9 ± 0.7 kcal/mol, ΔE -57.1 ± 0.7 kcal/mol
  FP(Br)N1CC1/C=N\C[SiH3]   barrier 38.8 ± 0.8 kcal/mol, ΔE -47.2 ± 0.7 kcal/mol
  FP1N(C[SiH3])[C@@H](Br)[C@@H]2CN21   barrier 45.0 ± 0.7 kcal/mol, ΔE -54.8 ± 0.7 kcal/mol

From BC[Si](N)(S)COC
  BC[Si](N)([S-])[O+](C)C   barrier 52.2 ± 0.6 kcal/mol, ΔE -3.8 ± 0.6 kcal/mol
  BC.COC[Si](N)=S   barrier 54.7 ± 0.6 kcal/mol, ΔE +21.6 ± 0.6 kcal/mol
  B/C=[Si](\N)COC.S   barrier 57.6 ± 0.6 kcal/mol, ΔE +52.5 ± 0.6 kcal/mol

From C[C@@H](S)C/N=C/[C@H](C)ON
  C/C=C/NCC(C)S.N=O   barrier 45.6 ± 0.7 kcal/mol, ΔE +29.4 ± 0.7 kcal/mol
  C=CS.C=NCC(C)ON   barrier 60.2 ± 0.7 kcal/mol, ΔE +29.0 ± 0.7 kcal/mol
  CC(=O)/C=N/CC(C)S.N   barrier 62.8 ± 0.7 kcal/mol, ΔE -36.6 ± 0.7 kcal/mol
  CC1CN=CS1.CCON   barrier 93.9 ± 0.7 kcal/mol, ΔE +1.1 ± 0.7 kcal/mol

From CP1COCC1(N)CNN
  CP1COCC1(N)C=N.N   barrier 65.2 ± 0.7 kcal/mol, ΔE -12.0 ± 0.7 kcal/mol
  C=P1(C)OCC1(N)CNN   barrier 74.0 ± 0.7 kcal/mol, ΔE +16.3 ± 0.7 kcal/mol
  CPCOCC(=N)CNN   barrier 85.0 ± 0.7 kcal/mol, ΔE +16.4 ± 0.7 kcal/mol
  CNN.CP1COCC1=N   barrier 104.2 ± 0.7 kcal/mol, ΔE +20.1 ± 0.7 kcal/mol

From O=C=C=C=C1CCSC1
  O=CC#CC1=CSCC1   barrier 52.0 ± 0.6 kcal/mol, ΔE -9.4 ± 0.6 kcal/mol
  C=C1C#CC(=O)SCC1   barrier 52.2 ± 0.6 kcal/mol, ΔE +1.6 ± 0.6 kcal/mol
  C=C(C=C=C=O)CC=S   barrier 61.4 ± 2.1 kcal/mol, ΔE +8.5 ± 0.6 kcal/mol
  O=C1C=C1C1=CSCC1   barrier 61.6 ± 0.6 kcal/mol, ΔE -4.4 ± 0.6 kcal/mol

From C=C[C@@H](F)C[C@H](N)CC
  C=CC(F)/C=C/CC.N   barrier 67.5 ± 0.6 kcal/mol, ΔE +16.8 ± 0.6 kcal/mol
  C=C=CCC(N)CC.F   barrier 71.5 ± 0.6 kcal/mol, ΔE +24.5 ± 0.6 kcal/mol
  C=CC(C)F.CCC=N   barrier 102.8 ± 0.6 kcal/mol, ΔE +18.0 ± 0.6 kcal/mol
  C=CC(F)CC=N.CC   barrier 104.5 ± 0.6 kcal/mol, ΔE +18.8 ± 0.6 kcal/mol
  C=CC(F)/C=C/N.CC   barrier 110.3 ± 0.6 kcal/mol, ΔE +20.0 ± 0.6 kcal/mol
  C=C[C@@H](F)C[C@H](C)CN   barrier 124.5 ± 0.7 kcal/mol, ΔE +2.0 ± 0.6 kcal/mol

From C[C@@](F)(CO)[C@H](N)F
  CC(F)(C=N)CO.F   barrier 45.5 ± 0.6 kcal/mol, ΔE +15.8 ± 0.6 kcal/mol
  C/C(=C/O)C(N)F.F   barrier 66.2 ± 0.6 kcal/mol, ΔE +16.7 ± 0.6 kcal/mol
  C=C(CO)C(N)F.F   barrier 67.0 ± 0.6 kcal/mol, ΔE +18.7 ± 0.6 kcal/mol
  C/C(CO)=C(\N)F.F   barrier 71.2 ± 0.6 kcal/mol, ΔE +19.0 ± 0.6 kcal/mol
  C[C@](O)(F)C[C@H](N)F   barrier 109.0 ± 0.6 kcal/mol, ΔE -10.8 ± 0.6 kcal/mol

From C/C=C(\F)Cl.C/N=C(/O)C=S
  C=CC(F)(Cl)SC/C(O)=N\C   barrier 18.7 ± 0.8 kcal/mol, ΔE -23.8 ± 0.8 kcal/mol
  C[C@@H]1N(C)C(O)=CS[C@@]1(F)Cl   barrier 28.9 ± 0.8 kcal/mol, ΔE -31.5 ± 0.8 kcal/mol
  C=C[C@@](F)(Cl)[C@@](O)(C=S)NC   barrier 32.5 ± 0.8 kcal/mol, ΔE -15.0 ± 0.8 kcal/mol